Loss of methanol: 6 computed examples (gas phase, no zero-point energy; products apart; closed-shell steps only)

barrier, reaction energy in kcal/mol
CO[C@@]1(NP)OOCC[C@H]1C>>CC1CCOO/C1=N/P.CO  59 ± 1  +18 ± 1
COC(C)(C=O)NS>>C=C(C=O)NS.CO  63 ± 1  +13 ± 1
C/C(=C(\N)C=O)C(C)(S)CO>>C/C(S)=C(\C)C(N)=C=O.CO  75 ± 2  +31 ± 1
COC1CCCCC1>>C1=CCCCC1.CO  76 ± 1  +17 ± 1
C=C(CCBr)OC>>C=C=CCBr.CO  79 ± 1  +35 ± 1
COC(=O)C1CCCCC1>>CO.O=C=C1CCCCC1  86 ± 1  +43 ± 1